Calculated reaction energies (electronic energies, gas phase; reactants and products apart; closed-shell steps only)

# N[C@@H]1C[C@@]1(CF)[C@@H](O)F
1. F.N[C@@H]1C[C@]1(C=O)CF; ΔE +10.0 ± 0.6 kcal/mol
2. C=C(C=O)CC(N)F.F; ΔE -5.3 ± 0.6 kcal/mol
3. N=CC[C@@H](CF)[C@@H](O)F; ΔE -7.2 ± 0.6 kcal/mol
4. NC(CF)/C(=C/O)CF; ΔE +3.0 ± 0.6 kcal/mol
5. C[C@@](C=N)(CF)[C@@H](O)F; ΔE -10.4 ± 0.6 kcal/mol

* * *

# CC[C@@](C)(C=O)[C@](C)([SiH3])ON
1. CC[C@@]1(C)[C@@H](O)NO[C@@]1(C)[SiH3]; ΔE -7.3 ± 0.8 kcal/mol
2. CCC(C)(C=O)C(C)=O.N[SiH3]; ΔE -52.6 ± 0.8 kcal/mol
3. CC[C@@](C)(C=O)[C@@H](C)[SiH2]ON; ΔE -37.9 ± 0.8 kcal/mol
4. C/C(=C\O)C(C)([SiH3])ON.C=C; ΔE +32.8 ± 0.8 kcal/mol
5. CC.CC(=C=O)C(C)([SiH3])ON; ΔE +20.2 ± 0.8 kcal/mol

* * *

# C1=NCNN1.NC1=COCO1
1. N=C1OCO[C@@H]1[C@H]1NCNN1; ΔE -32.2 ± 0.8 kcal/mol
2. N[C@@H]1OCO[C@H]1[C@H]1N=CNN1; ΔE -33.2 ± 0.8 kcal/mol
3. N[C@@]1([C@@H]2N=CNN2)COCO1; ΔE -33.7 ± 0.8 kcal/mol

* * *

# C=NC(C)/C(N)=C/CC
1. CC/C=C1\NCNC1C; ΔE -7.8 ± 0.6 kcal/mol
2. CC[C@@H]1CN[C@H](C)C1=N; ΔE -14.7 ± 0.6 kcal/mol
3. C.C=CC(=N)C(C)N=C; ΔE +19.2 ± 0.6 kcal/mol
4. CC[C@@H]1CN=C(C)[C@@H]1N; ΔE -18.4 ± 0.6 kcal/mol
5. C=N[C-](C)/C([NH3+])=C/CC; ΔE +61.9 ± 0.6 kcal/mol
6. C=NC(C)C#CCC.N; ΔE +33.2 ± 0.6 kcal/mol

* * *

# C[C@@]12C=C=NC[Si@]1(C)B2O
1. C=[Si](C)B(O)/C(C)=C/C#N; ΔE -38.5 ± 0.7 kcal/mol
2. C[C@H]1C=C=NC[Si@]1(C)B=O; ΔE -38.9 ± 0.7 kcal/mol
3. CC1=C=C=NC[Si]1(C)BO; ΔE +10.0 ± 0.7 kcal/mol

* * *

# C[BH2-][NH+]=C=NCC(F)F
1. CBN/C=N/CC(F)F; ΔE -49.0 ± 0.6 kcal/mol
2. C=C(F)F.C[BH2-][NH2+]C#N; ΔE +20.9 ± 0.6 kcal/mol

* * *

# CC(C#N)CS.OCC=S
1. C[C@@H](C#N)CS[C@H](S)CO; ΔE -20.6 ± 0.7 kcal/mol
2. CC(CS)C(=N)OCC=S; ΔE -7.3 ± 0.7 kcal/mol

* * *

# CC1(C(=O)S)CN1
1. CC1(C(O)=S)CN1; ΔE +2.9 ± 0.5 kcal/mol
2. C=[NH+]/C(C)=C(\[O-])S; ΔE +5.5 ± 0.5 kcal/mol
3. C=N/C(C)=C(\O)S; ΔE +3.8 ± 0.5 kcal/mol
4. C[C@@]12CN1[C@]2(O)S; ΔE +32.0 ± 0.5 kcal/mol
5. C=C(CN)C(=O)S; ΔE -6.5 ± 0.5 kcal/mol
6. CC1(S)CNC1=O; ΔE -12.8 ± 0.5 kcal/mol

* * *

# BrC1=NCONC1
1. NC/C(Br)=N\C=O; ΔE -36.0 ± 0.5 kcal/mol
2. N=C/C(Br)=N\CO; ΔE -21.3 ± 0.5 kcal/mol
3. C=NC(Br)CN=O; ΔE +22.9 ± 0.5 kcal/mol
4. BrCC1=NCON1; ΔE -5.2 ± 0.5 kcal/mol

* * *

# C=C(N)C1NO1.S=C(Cl)ON1OS1
1. N[C@@]1([C@H]2NO2)C[C@@](Cl)(ON2OS2)S1; ΔE -20.3 ± 0.9 kcal/mol

* * *

# C=C/N=C/N=O.S=COC1CO1
1. C=CN(/C=N\O)C(=S)OC1CO1; ΔE -45.0 ± 2.2 kcal/mol
2. C=C=N[C@@H](N=O)SCO[C@@H]1CO1; ΔE -1.4 ± 2.2 kcal/mol
3. C=CN(/C=N\O)C1(OC=S)CO1; ΔE -33.4 ± 2.2 kcal/mol
4. O=NC/N=C/CC(=S)OC1CO1; ΔE -25.0 ± 2.2 kcal/mol

* * *

# CC1=C(C(=O)S)C(O)NS1
1. CC1=C(C(O)=S)C(O)NS1; ΔE +0.8 ± 0.7 kcal/mol
2. Cc1sncc1C(=O)S.O; ΔE -14.9 ± 0.7 kcal/mol
3. C/C(SN)=C(/C=O)C(=O)S; ΔE +9.9 ± 0.7 kcal/mol
4. CC(=C=C(O)S)SNC=O; ΔE +27.0 ± 0.7 kcal/mol
5. CC1=C2[C@@H](NS1)O[C@@]2(O)S; ΔE +39.9 ± 0.7 kcal/mol
6. CC(=S)/C(C(=O)S)=C(\N)O; ΔE -20.2 ± 0.7 kcal/mol
7. CC(=S)C(C(=N)O)C(=O)S; ΔE -3.5 ± 0.7 kcal/mol